Easiest reactions found, calculated (gas phase, no zero-point energy; products in contact; ±0.4 kcal/mol)

C[O+]=C1C=CC(CO)C=C1

| product | barrier (kcal/mol) | reaction energy (kcal/mol) | kind |
|---|---|---|---|
| CO[C@H]1C=C[C@H](C=[OH+])C=C1 | 53.2 | +33.9 | [1,5] hydrogen shift |
| COC1(O)C=C[C+](C)C=C1 | 72.3 | +21.5 |  |
| C/[O+]=C1\C=C=CCC=C1.O | 91.3 | +42.8 | loss of water |